Lowest calculated barriers found (electronic energies, gas phase; reactants and products apart; closed-shell steps only; machine-learned potential)

reaction, barrier, reaction energy (kcal/mol)
C=C/C=C\Cc1ccccc1.C=[N+](C)[O-] -> C=C[C@H]1ON(C)C[C@H]1Cc1ccccc1 | 15.5 ± 1.1 | -28.3 ± 1.1
C/C=C/C.C=COC -> C=CC(C)CCOC | 39.5 ± 0.3 | -18.4 ± 0.3
C/C=C/C.C=COC -> C=C[C@H](C)[C@@H](C)OC | 39.7 ± 0.3 | -20.0 ± 0.3
C/C=C/C.C=COC -> [CH2-]/[O+]=C\CC(C)CC | 62.4 ± 2.0 | 26.6 ± 0.3
C=C/C=C/P(C)C.CP(C)C -> C/C=C\C(CP(C)C)P(C)C | 53.5 ± 2.1 | -18.1 ± 0.8
C=C/C=C/P(C)C.CP(C)C -> CCC(/C=C/P(C)C)P(C)C | 79.0 ± 2.1 | -20.4 ± 0.8
C/C(=C/CC#N)C(N)=O -> CC(/C=C/C#N)=C(\N)O | 31.0 ± 0.6 | 15.1 ± 0.6
C/C(=C/CC#N)C(N)=O -> C/C(=C/CC#N)C(=N)O | 44.8 ± 0.6 | 12.1 ± 0.6
C/C(=C/CC#N)C(N)=O -> CC1(CCC#N)NC1=O | 73.7 ± 0.6 | 31.7 ± 0.6
COC(=O)/C(C)=C/OC(C)=O -> C=C(C=O)C(=O)OC.CC=O | 63.0 ± 0.4 | 33.8 ± 0.4
COC(=O)/C(C)=C/OC(C)=O -> CO/C(O)=C1/CC1OC(C)=O | 87.5 ± 2.0 | 47.4 ± 0.4
C=C(C)Br.CC(=O)O -> CC(=O)OC(C)(C)Br | 35.3 ± 0.6 | -15.7 ± 0.6
C=C(C)Br.CC(=O)O -> CC(=O)OCC(C)Br | 40.7 ± 0.6 | -15.3 ± 0.6
C=C(C)Br.CC(=O)O -> C=C(Br)CC(C)(O)O | 42.4 ± 0.6 | 3.4 ± 0.6
C=C(C)Br.CC(=O)O -> C=C(O)OC(C)(C)Br | 47.9 ± 0.6 | 8.4 ± 0.6
C=C(C)Br.CC(=O)O -> C=C(O)OCC(C)Br | 53.0 ± 0.6 | 11.6 ± 0.6